[4+2] cycloaddition, calculated (electronic energies, gas phase; relative to separate molecules; machine-learned potential, ±4 kJ/mol)

(reaction energy; kJ/mol)
- C=C1CC1(O)Br.SC1=CCC=N1 → O[C@]1(Br)C[C@@]12C[C@H]1C[C@@H]2N=C1S: -205
- C1NOC12N=N2.C=CC(Br)=C=O → O=C1C(Br)=CCN2N1C21CNO1: -157
- B1C2=C1OC2.OC1=CN=CC1 → O[C@]12C=N[C@H](C1)[C@]13B[C@@]12CO3: -115
- C=C=NNC.Nc1ccc(N)o1 → C=C1N(NC)[C@]2(N)C=C[C@@]1(N)O2: -71
- C=C1[C@@H]2C=C[C@H]12.CC(=S)/N=C\N → C=C1[C@H]2[C@H]3SC(C)=N[C@H](N)[C@H]3[C@@H]12: -177
- B1C2=C1OC2.OC1=CN=CC1 → O[C@]12C=N[C@H](C1)[C@@]13B[C@@]21OC3: -117
- C=C=NOC=S.FC1=CN=NC1 → FC12C=NN(C1)/C(=N/OC=S)C2: -165
- C=C(C=N)CO.C=C/N=C(/F)Br → OCC1=CNCC(/N=C(/F)Br)C1: -142
- C#C/N=C/C.NOc1nc(=O)oo1 → C[C@H]1N=C=C[C@]2(N=C(ON)OO2)O1: 45
- C=C1C=CC1=O.CC(=O)SO → C[C@]1(SO)CC2=C[C@@H](O1)C2=O: 151
- ClC1C=COC1.N#CC(=O)CP → PCC1=C=N[C@H]2[C@H](OC[C@@H]2Cl)O1: 130
- C=C1C=CC1=O.CC(=O)SO → C[C@]1(SO)CC2=C[C@H](O1)C2=O: 159